Computed reactions, easiest found (gas phase, no zero-point energy; reactants and products apart; closed-shell steps only; from a machine-learned potential)

CCCC(C)CNCC
→ C=C.CCCC(C)CN: Ea = 74.8 ± 0.6 kcal/mol, energy change 21.1 ± 0.6 kcal/mol  (loss of ethylene)
→ C.C=NCC(C)CCC: Ea = 86.3 ± 2.1 kcal/mol, energy change 15.8 ± 0.6 kcal/mol  (loss of methane)
→ CC=N.CCCC(C)C: Ea = 90.2 ± 2.1 kcal/mol, energy change 10.0 ± 0.6 kcal/mol
→ C=NCC.CCCCC: Ea = 106.5 ± 0.6 kcal/mol, energy change 18.9 ± 0.6 kcal/mol

---

CC1N=C1CBr.ClC1N=CCO1
→ C[C@@H]1[C@H](CBr)N1[C@H]1COC(Cl)=N1: Ea = 28.1 ± 0.9 kcal/mol, energy change -35.1 ± 0.8 kcal/mol  (addition)
→ CC1=N[C@@]1(CBr)[C@H]1CO[C@H](Cl)N1: Ea = 35.1 ± 0.8 kcal/mol, energy change -27.3 ± 0.8 kcal/mol  (addition)
→ C[C@@H]1N[C@]1(CBr)[C@@H]1COC(Cl)=N1: Ea = 43.1 ± 0.8 kcal/mol, energy change -37.2 ± 0.8 kcal/mol  (addition)
→ C[C@@H]1[C@@H](CBr)N1[C@H]1COC(Cl)=N1: Ea = 43.2 ± 0.8 kcal/mol, energy change -31.1 ± 0.8 kcal/mol  (addition)

---

CO[C@@]1(NN)C[C@@]1(C)Cl
→ CO/C(CC(C)Cl)=N\N: Ea = 48.3 ± 0.7 kcal/mol, energy change -23.0 ± 0.6 kcal/mol
→ CC1(Cl)C/C1=N\N.CO: Ea = 70.5 ± 0.6 kcal/mol, energy change 21.7 ± 0.6 kcal/mol  (loss of methanol)
→ C=C1CC1(NN)OC.Cl: Ea = 70.7 ± 0.7 kcal/mol, energy change 32.7 ± 0.6 kcal/mol  (loss of hydrogen chloride)
→ COC1(NN)C=C1C.Cl: Ea = 81.7 ± 0.7 kcal/mol, energy change 36.9 ± 0.6 kcal/mol  (loss of hydrogen chloride)

---

CONC(S)SC(C)C
→ CO[NH2+]C([S-])SC(C)C: Ea = 34.1 ± 0.6 kcal/mol, energy change 22.2 ± 0.6 kcal/mol  ([1,3] hydrogen shift)
→ CC(C)S.CONC=S: Ea = 39.9 ± 0.6 kcal/mol, energy change 10.3 ± 0.6 kcal/mol
→ CC(C)S.CO/N=C\S: Ea = 47.5 ± 0.7 kcal/mol, energy change 6.1 ± 0.6 kcal/mol
→ CC(C)SC(=N)S.CO: Ea = 57.3 ± 0.6 kcal/mol, energy change -26.9 ± 0.6 kcal/mol  (loss of methanol)
→ COC(S)NSC(C)C: Ea = 59.2 ± 0.9 kcal/mol, energy change -27.8 ± 0.6 kcal/mol

---

C=NCC(Cl)(CN)C(=C)CO
→ C=C1COCNCC1(Cl)CN: Ea = 41.6 ± 0.8 kcal/mol, energy change -10.3 ± 0.8 kcal/mol
→ NCC1(Cl)CNCC/C1=C\O: Ea = 48.0 ± 0.8 kcal/mol, energy change -21.4 ± 0.8 kcal/mol
→ C=C(CO)C(Cl)(C=N)CNC: Ea = 54.7 ± 0.8 kcal/mol, energy change 3.1 ± 0.8 kcal/mol
→ C=NC/C(=C\N)C(=C)CO.Cl: Ea = 56.6 ± 0.8 kcal/mol, energy change 12.5 ± 0.8 kcal/mol  (loss of hydrogen chloride)
→ C=C(CO)C1(Cl)CNCNC1: Ea = 67.1 ± 0.8 kcal/mol, energy change -4.7 ± 0.8 kcal/mol
→ C=N[C@@H]1[C@](C)(CO)[C@]1(Cl)CN: Ea = 76.4 ± 2.1 kcal/mol, energy change 0.4 ± 0.8 kcal/mol
→ C=CC(Cl)(CN)CN=C.C=O: Ea = 95.6 ± 0.8 kcal/mol, energy change 21.7 ± 0.8 kcal/mol  (loss of formaldehyde)

---

O=CC1CC1=O
→ O=C1CC=CO1: Ea = 15.6 ± 0.2 kcal/mol, energy change -39.6 ± 0.3 kcal/mol  ([1,3] shift of a group)
→ O=C=C/C=C\O: Ea = 22.3 ± 0.2 kcal/mol, energy change -13.2 ± 0.2 kcal/mol
→ O=C=CCC=O: Ea = 31.3 ± 0.2 kcal/mol, energy change -18.5 ± 0.2 kcal/mol
→ O=C1C=COC1: Ea = 35.1 ± 2.0 kcal/mol, energy change -29.7 ± 0.3 kcal/mol  ([1,3] shift of a group)
→ O=C/C=C1/CO1: Ea = 42.1 ± 2.0 kcal/mol, energy change 7.6 ± 0.3 kcal/mol  ([1,3] shift of a group)
→ O=C1C/C1=C/O: Ea = 63.5 ± 0.2 kcal/mol, energy change 14.1 ± 0.2 kcal/mol  ([1,3] hydrogen shift)

---

CN1C=NC1O
→ C/N=C/N=C/O: Ea = 12.0 ± 0.4 kcal/mol, energy change -19.2 ± 0.4 kcal/mol  (ring opening)
→ C/N=C/NC=O: Ea = 44.3 ± 0.5 kcal/mol, energy change -30.6 ± 0.4 kcal/mol
→ C#N.C/N=C\O: Ea = 45.0 ± 0.4 kcal/mol, energy change -5.5 ± 0.4 kcal/mol  (retro-[2+2] cycloaddition)

---

C=CN(C)CC#CCC
→ C=C=C(CC)C/C=N\C: Ea = 38.4 ± 0.6 kcal/mol, energy change -4.8 ± 0.6 kcal/mol  ([3,3] sigmatropic shift)
→ C=C=C=CC.C=CNC: Ea = 64.6 ± 0.6 kcal/mol, energy change 26.9 ± 0.7 kcal/mol

---

OC[C@@H]1C2=CCC[C@H]21
→ C1=CCCC=C1.C=O: Ea = 42.7 ± 0.3 kcal/mol, energy change -28.7 ± 0.3 kcal/mol  (loss of formaldehyde)
→ OCC1=C=CCCC1: Ea = 49.2 ± 0.3 kcal/mol, energy change -7.9 ± 0.3 kcal/mol
→ C=C1C2=CCCC12.O: Ea = 76.4 ± 0.3 kcal/mol, energy change 18.8 ± 0.3 kcal/mol  (loss of water)

---

COCOC(C)(C)CF
→ C=C(C)CF.COCO: Ea = 66.0 ± 0.6 kcal/mol, energy change 15.1 ± 0.6 kcal/mol
→ C=O.COC(C)(C)CF: Ea = 77.0 ± 0.7 kcal/mol, energy change 14.3 ± 0.6 kcal/mol  (loss of formaldehyde)
→ CCC(C)(F)OCOC: Ea = 79.4 ± 0.6 kcal/mol, energy change -10.9 ± 0.6 kcal/mol
→ CC1(C)CCOCO1.F: Ea = 86.5 ± 0.6 kcal/mol, energy change -12.6 ± 0.6 kcal/mol  (loss of hydrogen fluoride)
→ CC(=O)CF.CCOC: Ea = 100.5 ± 0.7 kcal/mol, energy change 6.2 ± 0.6 kcal/mol
→ CC(F)C(C)(C)OCO: Ea = 105.8 ± 2.1 kcal/mol, energy change -16.8 ± 0.6 kcal/mol

---

CC(C)[SiH2]O.C[C@@H]1[BH2-][C@H]1C=[NH2+]
→ CC(C)[Si@@H](O)[C@H]1C[NH2+][BH2-][C@H]1C: Ea = 48.3 ± 0.8 kcal/mol, energy change -44.7 ± 0.8 kcal/mol

---

C=NC/C(=C/F)ONC
→ C=N.C=NCC(=O)CF: Ea = 26.2 ± 0.7 kcal/mol, energy change -30.3 ± 0.6 kcal/mol